Calculated barriers (gas phase, electronic energies; closed-shell steps only)

**N[C@H]1OCS[C@@H]1O**
- NC(C=O)OCS: activation energy 48.8 ± 0.5 kcal/mol
- N=CC(O)SCO: activation energy 56.3 ± 0.5 kcal/mol
- N/C(=C\O)OCS: activation energy 64.1 ± 0.5 kcal/mol
- [NH3+]C1OCS[C-]1O: activation energy 72.2 ± 0.6 kcal/mol  ([1,3] hydrogen shift)
- NC1=CSCO1.O: activation energy 73.3 ± 0.5 kcal/mol  (loss of water)

**CCO/C(O)=C1\C=CCS1**
- CCC1(C(=O)O)C=CCS1: activation energy 45.4 ± 2.1 kcal/mol  ([1,3] shift of a group)

**CC[C@H](CN)[C@@H]1N=CC[C@H]1C**
- C=C/N=C(\CC)C(CC)CN: activation energy 89.3 ± 0.8 kcal/mol
- C/C=C/C/N=C\C(CC)CN: activation energy 94.4 ± 0.8 kcal/mol

**CCC1=C([SiH2]C)OCNC1**
- C=NC/C(CC)=C(\O)[SiH2]C: activation energy 46.2 ± 0.7 kcal/mol
- C=NCC(CC)C(=O)[SiH2]C: activation energy 54.6 ± 0.7 kcal/mol
- CC/C(=C/[SiH2]C)CNC=O: activation energy 77.0 ± 0.7 kcal/mol

**CCCCC(=S)CCl**
- C=C(S)CCl.C=CC: activation energy 49.7 ± 0.6 kcal/mol  (loss of propene)
- CCCC/C(S)=C\Cl: activation energy 54.4 ± 0.6 kcal/mol  ([1,3] hydrogen shift)
- CCC/C=C1\CS1.Cl: activation energy 54.7 ± 0.6 kcal/mol  (loss of hydrogen chloride)
- C=CCC.S=CCCl: activation energy 55.9 ± 0.6 kcal/mol

**C=CC1=N[C@H]([SiH3])C[C@H]1O**
- C=CC1=[NH+][C@H]([SiH2-])C[C@H]1O: activation energy 58.0 ± 0.7 kcal/mol  ([1,3] hydrogen shift)
- C=C/C(C=O)=N/C(C)[SiH3]: activation energy 89.5 ± 0.6 kcal/mol

**CCC([SiH3])(OC)ON**
- CCC(=[SiH2])OC.NO: activation energy 61.0 ± 0.6 kcal/mol
- CCC(=[SiH2])ON.CO: activation energy 66.9 ± 0.6 kcal/mol  (loss of methanol)

**CCC(F)(CC)C(N)CNC**
- CCC(F)(CC)C([NH3+])[CH-]NC: activation energy 73.6 ± 0.8 kcal/mol  ([1,3] hydrogen shift)

**CC1(Br)CCCOC1**
- Br.C=C1CCCOC1: activation energy 49.3 ± 0.6 kcal/mol  (loss of hydrogen bromide)
- Br.CC1=CCCOC1: activation energy 51.7 ± 0.6 kcal/mol  (loss of hydrogen bromide)
- CCCC(C)(Br)C=O: activation energy 89.9 ± 2.1 kcal/mol
- CC(C)(Br)CCC=O: activation energy 92.3 ± 2.1 kcal/mol

**C=C1OC2=CC2(Br)C1=O**
- C=C(Br)C(=O)C1=CC1=O: activation energy 53.1 ± 0.7 kcal/mol

**C=C(N)C(N)(F)P**
- C=C(N)C(N)=P.F: activation energy 32.1 ± 0.5 kcal/mol  (loss of hydrogen fluoride)
- C=C(N)C(=N)P.F: activation energy 36.5 ± 0.5 kcal/mol  (loss of hydrogen fluoride)
- C[C@]1(N)P[C@]1(N)F: activation energy 45.9 ± 0.5 kcal/mol

**COCN(C=S)[SiH2]C**
- C=NC=S.CO[SiH2]C: activation energy 36.5 ± 0.6 kcal/mol
- C=NC(OC)S[SiH2]C: activation energy 64.0 ± 0.6 kcal/mol
- COCN1[C@H](S)[Si@H]1C: activation energy 70.5 ± 2.1 kcal/mol
- C=O.C[SiH2]/N=C/SC: activation energy 76.7 ± 0.6 kcal/mol  (loss of formaldehyde)
- C[SiH2]N1COCC1S: activation energy 79.3 ± 0.6 kcal/mol
- CO/C=N\C=S.C[SiH3]: activation energy 82.1 ± 0.6 kcal/mol